Calculated reactions (gas phase, no zero-point energy; closed-shell steps only; from a machine-learned potential)

Reactions of C=CN(C)C(C)(C)[SiH2]CS

| product | barrier (kJ/mol) | kind |
|---|---|---|
| C/C=N/C.C=C(C)[SiH2]CS | 222 ± 3 |  |
| C=C[NH+](C)C(C)(C)[SiH-]CS | 234 ± 3 | [1,3] hydrogen shift |
| CN1CCSC[SiH2]C1(C)C | 275 ± 9 |  |
| C1[SiH2]S1.C=CN(C)C(C)C | 279 ± 3 |  |
| C=CN=C.CC(C)[SiH2]CS | 287 ± 9 |  |
| C=CN(C)C(C)(C)[SiH3].C=S | 324 ± 3 |  |
| CN1CCC(S)[SiH2]C1(C)C | 418 ± 3 |  |

* * *

Reactions of C=C=CNCC=O

| product | barrier (kJ/mol) | kind |
|---|---|---|
| C=C/C=[NH+]\C=C\[O-] | 137 ± 2 | [1,4] hydrogen shift |
| C=C1C=NCC1O | 207 ± 2 |  |
| C=C/C=N/CC=O | 230 ± 2 | [1,3] hydrogen shift |
| C=C=CN/C=C/O | 294 ± 2 | [1,3] hydrogen shift |

* * *

Reactions of CC1=C(S)NCC=C1

| product | barrier (kJ/mol) | kind |
|---|---|---|
| CC1=C([S-])[NH2+]CC=C1 | 122 ± 2 | [1,3] hydrogen shift |
| CC1C=CCNC1=S | 185 ± 2 | [1,3] hydrogen shift |
| CC1=CCCN=C1S | 187 ± 2 | [1,5] hydrogen shift |
| CC1=CC=CNC1S | 221 ± 3 | [1,5] hydrogen shift |

* * *

Reactions of C[C@]1(C[C@@](C)(O)Br)C=CCC1

| product | barrier (kJ/mol) | kind |
|---|---|---|
| Br.CC(=O)CC1(C)C=CCC1 | 103 ± 3 | loss of hydrogen bromide |
| Br.C/C(O)=C/C1(C)C=CCC1 | 131 ± 4 | loss of hydrogen bromide |
| CC(C)(O)Br.CC1=CC=CC1 | 308 ± 3 |  |
| CC(=O)Br.CC1(C)C=CCC1 | 356 ± 3 |  |

* * *

Reactions of C=NCOC(=S)CC

| product | barrier (kJ/mol) | kind |
|---|---|---|
| C=NCSC(=O)CC | 109 ± 2 | [3,3] sigmatropic shift |
| C/C=C1/OCNCS1 | 198 ± 2 |  |
| CCC1OC=NCS1 | 247 ± 2 |  |
| CCC1(S)C=NCO1 | 292 ± 2 |  |
| C=NC=O.CCC=S | 294 ± 2 |  |

* * *

Reactions of CCP(C)C=N

| product | barrier (kJ/mol) | kind |
|---|---|---|
| C/P=C/N.C=C | 210 ± 2 | loss of ethylene |
| CC/P=C/NC | 337 ± 2 | [1,3] shift of a group |

* * *

Reactions of OCC/C=C\C(F)Cl

| product | barrier (kJ/mol) | kind |
|---|---|---|
| C=CCC(F)Cl.C=O | 196 ± 2 | loss of formaldehyde |
| Cl.OCCC=C=CF | 251 ± 2 | loss of hydrogen chloride |
| F.OC/C=C/C=C/Cl | 252 ± 2 | loss of hydrogen fluoride |
| C=C/C=C\C(F)Cl.O | 280 ± 2 | loss of water |
| F[C@H](Cl)[C@H]1CCCO1 | 321 ± 2 |  |

* * *

Reactions of C=C(CN)C(C)(NC)NC

| product | barrier (kJ/mol) | kind |
|---|---|---|
| C/N=C(/C)NC.C=CCN | 309 ± 3 |  |
| CNC/C(CN)=C(/C)NC | 313 ± 9 | [1,3] shift of a group |
| CN[C@]1(C)N(C)[C@]1(C)CN | 314 ± 3 |  |